Calculated reactions (gas phase, no zero-point energy; relative to the pair in contact; products in contact; ±0.7 kcal/mol)

reactant: C=C[O-:2].O=[N+]([O-])/C=[CH:1]/c1ccc(F)cc1
product: C=C[O:2][CH:1](C=[N+]([O-])[O-])c1ccc(F)cc1
bonds: formed C1–O2
barrier: 2.8 kcal/mol
reaction energy: -8.7 kcal/mol


reactant: C[O-:3].O=[N+]([O-])/C=C/[CH:1]1C[O:2]1
product: C[O:3][CH:1](/C=C/[N+](=O)[O-])C[O-:2]
bonds: broken C1–O2; formed C1–O3
barrier: 6.1 kcal/mol
reaction energy: -25.9 kcal/mol

reactant: O=[N+]([O-])/C=[CH:1]/C1CO1.[CH3:2][O-:3]
product: [O-][N+]([O-])=C[C@@H:1]([C@@H]1CO1)[CH2:2][OH:3]
bonds: broken C2–H4; formed C1–C2, O3–H4
barrier: 62.2 kcal/mol
reaction energy: -40.4 kcal/mol


reactant: O=[N+:3]=[O:2].O=[N+](/C=C\Cl)[O-:1]
product: [O+]#[N:3].[O-]N(/C=C\Cl)[O+:1]=[O:2]
bonds: broken O2–N3; formed O1–O2
barrier: 40.5 kcal/mol
reaction energy: 32.6 kcal/mol


reactant: CN(C)/[CH:1]=C\[N+](=O)[O-].[F-:2]
product: CN(C)[CH:1](C=[N+]([O-])[O-])[F:2]
bonds: formed C1–F2
barrier: 13.3 kcal/mol
reaction energy: -0.4 kcal/mol

reactant: CN(C)/[CH:1]=[CH:2]\[N+:3](=O)[O-].[F-:4]
product: CN(C)[C:1]#[CH:2].O=[N:3][O-].[FH:4]
bonds: broken C1–H5, C2–N3; formed H5–F4
barrier: 30.9 kcal/mol
reaction energy: 16.9 kcal/mol

reactant: CN(C)/C=[CH:1]\[N+:2](=O)[O-].[F-:3]
product: CN(C)/C=[CH:1]/[F:3].O=[N:2][O-]
bonds: broken C1–N2; formed C1–F3
barrier: 51.6 kcal/mol
reaction energy: 3.3 kcal/mol

reactant: O=[N+]([O-])/C=[CH:1]\[N:2]([CH3:3])[CH3:4].[F-:5]
product: [FH:5].[O-][N+]([O-])=C[CH:1]([N:2]=[CH2:4])[CH3:3]
bonds: broken N2–C3, C4–H6; formed C1–C3, H6–F5
barrier: 65.9 kcal/mol
reaction energy: -2.8 kcal/mol

reactant: C[N:1](/C=C\[N+](=O)[O-])[CH3:2].[F-:3]
product: C/[N:1]=C\C=[N+]([O-])[O-].[CH3:2][F:3]
bonds: broken N1–C2; formed C2–F3
barrier: 69.3 kcal/mol
reaction energy: 8.5 kcal/mol


reactant: C[N:1](/C=C/[N+](=O)[O-])[CH3:2].[Br-:3]
product: C/[N:1]=C/C=[N+]([O-])[O-].[CH3:2][Br:3]
bonds: broken N1–C2; formed C2–Br3
barrier: 43.9 kcal/mol
reaction energy: 33.4 kcal/mol

reactant: CN(C)/C=[CH:1]/[N+:2](=O)[O-].[Br-:3]
product: CN(C)/C=[CH:1]\[Br:3].O=[N:2][O-]
bonds: broken C1–N2; formed C1–Br3
barrier: 64.1 kcal/mol
reaction energy: 34.7 kcal/mol


reactant: C[S-:2].O=[N+]([O-])/C=[CH:1]\C(F)(F)F
product: C[S:2][CH:1](C=[N+]([O-])[O-])C(F)(F)F
bonds: formed C1–S2
barrier: 5.6 kcal/mol
reaction energy: -24.0 kcal/mol